Computed reactions, easiest found (gas phase, electronic energies; reactants and products apart; closed-shell steps only; machine-learned potential)

Reactant: C=C1OC1F.CN1[C@@H]2N[C@@]21S
Product: C=C(N[C@@H]1C(=S)N1C)[C@@H](O)F
Barrier: 1.55 ± 0.03 eV
Reaction energy: -4.14 ± 0.03 eV

---

Reactant: CPCC1=CNNCC1
Product: C=C(C=N)CPC.C=N
Barrier: 1.92 ± 0.03 eV
Reaction energy: 0.56 ± 0.03 eV

Reactant: CPCC1=CNNCC1
Product: CPCC(C=N)CC=N
Barrier: 2.56 ± 0.03 eV
Reaction energy: -0.38 ± 0.03 eV

Reactant: CPCC1=CNNCC1
Product: CPCC1(C=N)CCN1
Barrier: 2.63 ± 0.09 eV
Reaction energy: -0.03 ± 0.03 eV

Reactant: CPCC1=CNNCC1
Product: C=C/C(=C\NN)CPC
Barrier: 3.35 ± 0.03 eV
Reaction energy: 0.67 ± 0.03 eV

---

Reactant: C=CC/C(=C\N)C(C)OC
Product: CO[C@@H](C)C1=CN[C@H](C)C1
Barrier: 2.68 ± 0.03 eV
Reaction energy: -0.53 ± 0.03 eV

Reactant: C=CC/C(=C\N)C(C)OC
Product: C#C.C=C(CN)C(C)OC
Barrier: 3.54 ± 0.03 eV
Reaction energy: 2.00 ± 0.03 eV

Reactant: C=CC/C(=C\N)C(C)OC
Product: C=CC/C=C\N.C=COC
Barrier: 4.80 ± 0.03 eV
Reaction energy: 1.11 ± 0.03 eV

---

Reactant: C/C=C(/F)CC(C)=O
Product: C=C[C@@]1(F)C[C@@]1(C)O
Barrier: 2.04 ± 0.02 eV
Reaction energy: 1.03 ± 0.02 eV

Reactant: C/C=C(/F)CC(C)=O
Product: C/C=C(F)\C=C(/C)O
Barrier: 2.80 ± 0.02 eV
Reaction energy: 0.33 ± 0.02 eV

Reactant: C/C=C(/F)CC(C)=O
Product: C=CC(=C)F.CC=O
Barrier: 2.88 ± 0.02 eV
Reaction energy: 1.18 ± 0.02 eV

Reactant: C/C=C(/F)CC(C)=O
Product: CC=C=CC(C)=O.F
Barrier: 2.96 ± 0.02 eV
Reaction energy: 0.95 ± 0.02 eV

Reactant: C/C=C(/F)CC(C)=O
Product: C=C(O)C/C(F)=C\C
Barrier: 3.03 ± 0.02 eV
Reaction energy: 0.49 ± 0.02 eV

Reactant: C/C=C(/F)CC(C)=O
Product: CC1(O)CC=C(F)C1
Barrier: 3.45 ± 0.02 eV
Reaction energy: -0.13 ± 0.02 eV

---

Reactant: N=C1CCSC1=O
Product: NC1=CCSC1=O
Barrier: 3.11 ± 0.02 eV
Reaction energy: -0.27 ± 0.02 eV

Reactant: N=C1CCSC1=O
Product: N=C(C=O)CC=S
Barrier: 3.28 ± 0.02 eV
Reaction energy: 1.35 ± 0.02 eV

Reactant: N=C1CCSC1=O
Product: C=CC(=N)C(=O)S
Barrier: 3.39 ± 0.09 eV
Reaction energy: 0.88 ± 0.02 eV

Reactant: N=C1CCSC1=O
Product: NC1=C([O-])[S+]=CC1
Barrier: 3.56 ± 0.02 eV
Reaction energy: 1.75 ± 0.09 eV

Reactant: N=C1CCSC1=O
Product: CCSC(=O)C#N
Barrier: 4.52 ± 0.02 eV
Reaction energy: 0.43 ± 0.02 eV

---

Reactant: CS/N=C1\CCCN1
Product: CSNC1=NCCC1
Barrier: 2.16 ± 0.02 eV
Reaction energy: 0.08 ± 0.02 eV

Reactant: CS/N=C1\CCCN1
Product: C=N/C(CC)=N/SC
Barrier: 4.86 ± 0.03 eV
Reaction energy: 0.85 ± 0.02 eV

---

Reactant: CC(C)(N)[C@@H](N)[C@](C)(O)S
Product: CC(=O)C(N)C(C)(C)N.S
Barrier: 2.04 ± 0.03 eV
Reaction energy: 0.35 ± 0.03 eV

Reactant: CC(C)(N)[C@@H](N)[C@](C)(O)S
Product: CC(O)C(=N)C(C)(C)N.S
Barrier: 3.10 ± 0.03 eV
Reaction energy: 0.73 ± 0.03 eV

Reactant: CC(C)(N)[C@@H](N)[C@](C)(O)S
Product: C=C(S)C(N)C(C)(C)N.O
Barrier: 3.24 ± 0.03 eV
Reaction energy: 0.57 ± 0.03 eV

Reactant: CC(C)(N)[C@@H](N)[C@](C)(O)S
Product: CC(=O)S.CC(C)(N)CN
Barrier: 3.59 ± 0.03 eV
Reaction energy: 0.27 ± 0.03 eV

Reactant: CC(C)(N)[C@@H](N)[C@](C)(O)S
Product: C.CC(C)(N)C(N)C(O)=S
Barrier: 3.75 ± 0.09 eV
Reaction energy: 0.15 ± 0.03 eV

Reactant: CC(C)(N)[C@@H](N)[C@](C)(O)S
Product: C.CC(C)(N)C(N)C(=O)S
Barrier: 3.89 ± 0.03 eV
Reaction energy: 0.13 ± 0.03 eV

---

Reactant: C=C(C)C1CC1.C=C([SiH3])C=N
Product: CC1(C2CC2)CCC([SiH3])=CN1
Barrier: 1.11 ± 0.03 eV
Reaction energy: -1.70 ± 0.03 eV

Reactant: C=C(C)C1CC1.C=C([SiH3])C=N
Product: CC(C)(CC(=[SiH2])C=N)C1CC1
Barrier: 1.79 ± 0.03 eV
Reaction energy: -0.20 ± 0.03 eV

Reactant: C=C(C)C1CC1.C=C([SiH3])C=N
Product: C=C(C)C1(C/C([SiH3])=C\N)CC1
Barrier: 1.88 ± 0.03 eV
Reaction energy: -0.99 ± 0.03 eV

Reactant: C=C(C)C1CC1.C=C([SiH3])C=N
Product: C=C(C)[C@@H]1C[C@@H]1C/C([SiH3])=C\N
Barrier: 2.06 ± 0.04 eV
Reaction energy: -0.96 ± 0.03 eV

Reactant: C=C(C)C1CC1.C=C([SiH3])C=N
Product: C=C(C=N)[SiH2]C(C)(C)C1CC1
Barrier: 2.57 ± 0.03 eV
Reaction energy: -1.16 ± 0.03 eV

---

Reactant: N#CCCBr
Product: Br.C=CC#N
Barrier: 2.72 ± 0.02 eV
Reaction energy: 0.87 ± 0.02 eV

Reactant: N#CCCBr
Product: CC(Br)C#N
Barrier: 3.60 ± 0.02 eV
Reaction energy: 0.10 ± 0.02 eV

Reactant: N#CCCBr
Product: BrCC1C=N1
Barrier: 3.72 ± 0.09 eV
Reaction energy: 1.86 ± 0.02 eV

Reactant: N#CCCBr
Product: N=C=CCBr
Barrier: 3.95 ± 0.02 eV
Reaction energy: 1.10 ± 0.02 eV

Reactant: N#CCCBr
Product: C#N.C=CBr
Barrier: 4.73 ± 0.02 eV
Reaction energy: 1.37 ± 0.02 eV

Reactant: N#CCCBr
Product: N=C1CC1Br
Barrier: 4.86 ± 0.02 eV
Reaction energy: 1.79 ± 0.02 eV

Reactant: N#CCCBr
Product: [C-]#[N+]C(C)Br
Barrier: 5.18 ± 0.02 eV
Reaction energy: 1.04 ± 0.02 eV

---

Reactant: CC#CC(Br)(CO)C(C)C
Product: Br.C=C=C=C(CO)C(C)C
Barrier: 1.96 ± 0.03 eV
Reaction energy: 1.34 ± 0.03 eV

Reactant: CC#CC(Br)(CO)C(C)C
Product: C=O.CC=C=C(Br)C(C)C
Barrier: 2.17 ± 0.03 eV
Reaction energy: 0.99 ± 0.03 eV

Reactant: CC#CC(Br)(CO)C(C)C
Product: C=CC.CC=C=C(Br)CO
Barrier: 2.81 ± 0.03 eV
Reaction energy: 1.30 ± 0.03 eV

Reactant: CC#CC(Br)(CO)C(C)C
Product: C/C(O)=C1/CC1(Br)C(C)C
Barrier: 3.37 ± 0.03 eV
Reaction energy: 0.01 ± 0.03 eV

Reactant: CC#CC(Br)(CO)C(C)C
Product: C[C@@H]1C[C@H](C)[C-]2[Br+][C@@]21CO
Barrier: 3.42 ± 0.03 eV
Reaction energy: 1.62 ± 0.03 eV

Reactant: CC#CC(Br)(CO)C(C)C
Product: CC1=CC(Br)(C(C)C)CO1
Barrier: 3.43 ± 0.03 eV
Reaction energy: -1.20 ± 0.03 eV

Reactant: CC#CC(Br)(CO)C(C)C
Product: C=CC.CC#CC(Br)CO
Barrier: 4.44 ± 0.03 eV
Reaction energy: 1.18 ± 0.03 eV

---

Reactant: CCOC1=C(F)C1
Product: C=C(F)[C]OCC
Barrier: 1.12 ± 0.02 eV
Reaction energy: 0.14 ± 0.02 eV

Reactant: CCOC1=C(F)C1
Product: C=C.O=C1CC1F
Barrier: 1.93 ± 0.02 eV
Reaction energy: -0.23 ± 0.02 eV

Reactant: CCOC1=C(F)C1
Product: C=C.OC1=C(F)C1
Barrier: 2.90 ± 0.02 eV
Reaction energy: 0.79 ± 0.02 eV

---

Reactant: C/N=C(\C)CC(C)OC
Product: C=CC/C(C)=N/C.CO
Barrier: 2.98 ± 0.03 eV
Reaction energy: 0.84 ± 0.03 eV

Reactant: C/N=C(\C)CC(C)OC
Product: C.C/N=C(\C)CC(C)=O
Barrier: 3.89 ± 0.09 eV
Reaction energy: -0.26 ± 0.03 eV

Reactant: C/N=C(\C)CC(C)OC
Product: C=C=NC.COC(C)C
Barrier: 4.55 ± 0.03 eV
Reaction energy: 1.35 ± 0.03 eV

Reactant: C/N=C(\C)CC(C)OC
Product: C.CN=C=CC(C)OC
Barrier: 4.63 ± 0.03 eV
Reaction energy: 1.20 ± 0.03 eV